Computed reactions and their energies (electronic energies, gas phase; products apart; machine-learned potential)

Reactant: C=COC(/C=C/N(C)C)C(F)F
Product: CN(C)C(/C=C\C(F)F)CC=O
Reaction energy: -8.6 ± 0.8 kcal/mol

Reactant: C=COC(/C=C/N(C)C)C(F)F
Product: C=CO.CN(C)[C]/C=C\C(F)F
Reaction energy: +43.2 ± 0.8 kcal/mol

Reactant: C=COC(/C=C/N(C)C)C(F)F
Product: C[C@H]1O[C@@H](C(F)F)C=C1N(C)C
Reaction energy: -21.8 ± 0.8 kcal/mol

Reactant: C=COC/C=C/[SiH3]
Product: C=CC([SiH3])CC=O
Reaction energy: -14.5 ± 0.5 kcal/mol

Reactant: C=COC/C=C/[SiH3]
Product: C=C=O.C=CC[SiH3]
Reaction energy: +5.2 ± 0.5 kcal/mol

Reactant: C=COC/C=C/[SiH3]
Product: C/C=[O+]\[CH-]/C=C/[SiH3]
Reaction energy: +34.4 ± 0.5 kcal/mol

Reactant: C=COC/C=C/[SiH3]
Product: C=C=C[SiH3].CC=O
Reaction energy: +14.1 ± 0.5 kcal/mol

Reactant: C#CCC(/C=C/N)OC=C
Product: C#CC/C=C/C(N)CC=O
Reaction energy: -11.3 ± 0.7 kcal/mol

Reactant: C=COC(/C=C/C(=C)C)CCl
Product: C=C(C)C(/C=C/CCl)CC=O
Reaction energy: -10.7 ± 0.8 kcal/mol

Reactant: C=COC(/C=C/C(=C)C)CCl
Product: C=C(C)C/C=C\CCl.C=C=O
Reaction energy: +10.3 ± 0.8 kcal/mol

Reactant: C=COC(/C=C/C(=C)C)CCl
Product: C=COC(=C)/C=C/C(=C)C.Cl
Reaction energy: +11.4 ± 0.8 kcal/mol

Reactant: C=COC(/C=C/C(F)(F)F)P(C)C
Product: CP(C)/C=C/C(CC=O)C(F)(F)F
Reaction energy: -18.7 ± 0.9 kcal/mol

Reactant: C=COC(/C=C/C(F)(F)F)P(C)C
Product: C=CO/C=C\CC(F)(F)F.C=PC
Reaction energy: +25.0 ± 0.9 kcal/mol

Reactant: C=COC(/C=C/C(F)(F)F)P(C)C
Product: CC=O.CP(C)C=C=CC(F)(F)F
Reaction energy: +13.4 ± 0.9 kcal/mol

Reactant: C=COC(/C=C/C(F)(F)F)P(C)C
Product: CP(C)C1=CC(C(F)(F)F)CCO1
Reaction energy: -28.2 ± 0.9 kcal/mol

Reactant: C=COC(/C=C/C(F)(F)F)P(C)C
Product: C=COC(C=C=C(F)F)P(C)C.F
Reaction energy: +48.1 ± 0.9 kcal/mol

Reactant: C=COC/C=C/F
Product: C=CC(F)CC=O
Reaction energy: -17.8 ± 0.5 kcal/mol

Reactant: C=COC/C=C/F
Product: C=C=O.C=CCF
Reaction energy: +5.5 ± 0.5 kcal/mol

Reactant: C=COC/C=C/F
Product: C=C=CF.CC=O
Reaction energy: +21.6 ± 0.5 kcal/mol

Reactant: C=COC/C=C/F
Product: C#CCOC=C.F
Reaction energy: +26.6 ± 0.5 kcal/mol

Reactant: C=COC/C=C/F
Product: F[C@H]1C[C@@H]2OC[C@H]12
Reaction energy: +6.2 ± 0.5 kcal/mol

Reactant: C=COC/C=C\Cl
Product: C=CC(Cl)CC=O
Reaction energy: -17.4 ± 0.5 kcal/mol

Reactant: C=COC/C=C\Cl
Product: C=C=O.C=CCCl
Reaction energy: +4.7 ± 0.5 kcal/mol

Reactant: C=COC/C=C\Cl
Product: C=C=CCl.CC=O
Reaction energy: +19.4 ± 0.5 kcal/mol

Reactant: C=COC/C=C\Cl
Product: C=COCC(=C)Cl
Reaction energy: -1.5 ± 0.5 kcal/mol

Reactant: C=COC(C)/C=C/C#CC
Product: CC#CC(/C=C/C)CC=O
Reaction energy: -12.5 ± 0.4 kcal/mol

Reactant: C=COC(C)/C=C/C#CC
Product: C=C/C=C/C#CC.CC=O
Reaction energy: +4.0 ± 0.4 kcal/mol

Reactant: C=COC(C)/C=C/C#CC
Product: CC#CC=C=CC.CC=O
Reaction energy: +19.5 ± 0.4 kcal/mol

Reactant: C=COC(/C=C/Cl)c1cccs1
Product: O=CCC(Cl)/C=C\c1cccs1
Reaction energy: -21.2 ± 0.8 kcal/mol

Reactant: C=COC(/C=C/Cl)c1cccs1
Product: C=C=O.Cl/C=C/C=C1\CC=CS1
Reaction energy: +17.2 ± 0.8 kcal/mol

Reactant: C=COC(/C=C/Cl)c1cccs1
Product: C=C1O[C@H](c2cccs2)[C@@H]1CCl
Reaction energy: -6.7 ± 0.8 kcal/mol

Reactant: C=COC(Br)C=C
Product: O=CCC/C=C\Br
Reaction energy: -16.4 ± 0.5 kcal/mol

Reactant: C=COC(Br)C=C
Product: O=CCC/C=C/Br
Reaction energy: -15.8 ± 0.5 kcal/mol

Reactant: C=COC(Br)C=C
Product: C=CO/C=C/CBr
Reaction energy: -1.2 ± 0.5 kcal/mol

Reactant: C=COC(Br)C=C
Product: Br.C=C=COC=C
Reaction energy: +34.4 ± 0.5 kcal/mol

Reactant: C=COC(Br)C=C
Product: C/C=C/Br.C=C=O
Reaction energy: +4.7 ± 0.5 kcal/mol

Reactant: C=COC(Br)C=C
Product: C=C=CBr.CC=O
Reaction energy: +20.1 ± 0.5 kcal/mol

Reactant: C=COC(Br)C=C
Product: C=C[C-](Br)/[O+]=C\C
Reaction energy: +42.6 ± 2.1 kcal/mol

Reactant: C=COC(Br)C=C
Product: C[C@H]1C=C[C@@H](Br)O1
Reaction energy: -23.3 ± 0.5 kcal/mol

Reactant: C=COC(Br)C=C
Product: C[C@H]1C=CO[C@@H]1Br
Reaction energy: -21.6 ± 0.5 kcal/mol

Reactant: C=COC(Br)C=C
Product: C[C@H]1C=CO[C@H]1Br
Reaction energy: -20.4 ± 0.5 kcal/mol

Reactant: C=COC(C=C)c1ccc(OC)cc1
Product: C=C/C=C1/C=CC(OC)=CC1CC=O
Reaction energy: +6.9 ± 0.6 kcal/mol

Reactant: C=COC(/C=C/C=O)S(C)=O
Product: C=CO/C=C/C(C=O)OSC
Reaction energy: +5.8 ± 0.8 kcal/mol

Reactant: C=COC(/C=C/C=O)S(C)=O
Product: C=CO/C=C\C(C=O)S(C)=O
Reaction energy: +1.1 ± 0.8 kcal/mol

Reactant: C=COC(/C=C/C=O)S(C)=O
Product: C=CO/C(=C/C=C/[O-])[S+](C)O
Reaction energy: +22.8 ± 0.8 kcal/mol

Reactant: C=COC(/C=C/C=O)S(C)=O
Product: C=COC(/C=C/C=O)[S+]([CH2-])O
Reaction energy: +30.8 ± 0.8 kcal/mol

Reactant: C=COC(/C=C/C=O)S(C)=O
Product: CC=O.CS(=O)C=C=CC=O
Reaction energy: +17.6 ± 0.8 kcal/mol

Reactant: C=COC(/C=C/C=O)S(C)=O
Product: [CH2-][S+]1OCCOC1/C=C/C=O
Reaction energy: +20.8 ± 0.8 kcal/mol

Reactant: C=COC(/C=C/C=O)S(C)=O
Product: C[S+]1OCCO/C1=C/C=C/[O-]
Reaction energy: +21.6 ± 0.8 kcal/mol